Computed reactions, easiest found (electronic energies, gas phase; reactants and products apart; closed-shell steps only)

product, barrier, reaction energy (kcal/mol)

# CO/C(C)=C\C(N)=O
CO/C(C)=C\C(=N)O	45 ± 1	12 ± 1  ([1,3] hydrogen shift)
CO/C(N)=C\C(C)=O	60 ± 1	10 ± 1  ([1,5] shift of a group)
COC(C)=C=C(N)O	64 ± 1	39 ± 1  ([1,3] hydrogen shift)


# O=C1CNC=C(O)N1
OC1=CNCC(O)=N1	46 ± 1	7 ± 1  ([1,3] hydrogen shift)
O=C1CNCC(=O)N1	51 ± 1	-22 ± 1  ([1,3] hydrogen shift)
NC(=O)CNC=C=O	56 ± 1	13 ± 1
N=C(O)CNC=C=O	61 ± 1	26 ± 1
C=C=O.N=CC(=N)O	67 ± 2	29 ± 1  (retro-[4+2] cycloaddition)
[O-]C1=NC([OH2+])=CNC1	67 ± 1	65 ± 1  ([1,3] hydrogen shift)
N=C(O)/C=N\CC=O	77 ± 1	20 ± 1
OC1=CN2CC2(O)N1	80 ± 1	38 ± 1


# N=C(N)C(N)(O)CSCO
N.N=C(N)C(=O)CSCO	42 ± 1	12 ± 1  (loss of ammonia)
C=O.N=C(N)C(N)(O)CS	55 ± 1	19 ± 1  (loss of formaldehyde)
N=C(N)C(=N)CSCO.O	56 ± 1	17 ± 1  (loss of water)
N=C(N)C([NH3+])(O)[CH-]SCO	62 ± 1	46 ± 1  ([1,3] hydrogen shift)
CSCO.N=C(N)C(N)=O	81 ± 1	-1 ± 1


# C#C[SiH](N)C(=O)ON
C=C1NOC(=O)[SiH]1N	60 ± 2	-12 ± 1
C#C/[Si](N)=C(\O)ON	63 ± 1	48 ± 1  ([1,3] hydrogen shift)
C#C[Si@H](N)[C@@]1(O)NO1	72 ± 1	20 ± 1
C#C[SiH](N)[C]O.N=O	103 ± 1	106 ± 1


# BrC1=C2CCN2S1.O/C=C(/Cl)C=S
O=C[C@](Cl)(C=S)[C@]12CCN1S[C@H]2Br	20 ± 1	-36 ± 1  (addition)
O[C@H](/C(Cl)=C/[S-])[C@@]1(Br)S[N+]2=C1CC2	34 ± 2	20 ± 2  (addition)


# C1=CC2=CN2C1.N[C@H](F)[C@H]1C=N1
N[C@H](F)[C@H]1[C@@H]2[C@H]3C=C4[C@H](N4C3)N21	17 ± 1	-48 ± 1  ([4+2] cycloaddition)


# Nc1nc(=O)[nH]cc1S
Nc1nc(O)ncc1S	37 ± 1	-1 ± 1  ([1,3] hydrogen shift)
NC1=NC(=O)N[C@H]2S[C@@H]12	46 ± 1	13 ± 1
Nc1[nH]c(=O)ncc1S	74 ± 1	7 ± 1  ([1,5] hydrogen shift)
N=CC(S)C(=N)N=C=O	83 ± 1	34 ± 1


# CC1(C)CC/C(=C(/S)Br)CO1
C=C(CCC(C)(C)O)C(=S)Br	35 ± 1	5 ± 1
Br.CC1(C)CCC(=C=S)CO1	47 ± 1	18 ± 1  (loss of hydrogen bromide)
CC1(C)CCC(C(=S)Br)CO1	57 ± 1	-5 ± 1  ([1,3] hydrogen shift)


# C/N=C/CN1CN1
C1N=N1.C=CNC	32 ± 1	13 ± 1
C/N=C/C=N/CN	53 ± 2	-35 ± 1
CNC1CN2CN12	53 ± 1	8 ± 1
CN/C=C/N1CN1	69 ± 1	4 ± 1  ([1,3] hydrogen shift)


# CC1(C)N2NN21.NC1(C=S)CO1
CC1(C)N=NN1[C@H](S)[C@@]1(N)CO1	30 ± 2	-60 ± 1


# C=C=NC1COC/C1=C(\C)S
CC(S)(CC#N)C1=CCOC1	24 ± 1	-27 ± 1  ([3,3] sigmatropic shift)
C=C=N[C@H]1COC[C@]12S[C@H]2C	57 ± 2	0 ± 1


# CCC#CCPCN
CCC1=CCPCN1	78 ± 2	-31 ± 1
CC/C=C1/CPCN1	82 ± 2	-28 ± 1